Computed reactions, easiest found (gas phase, no zero-point energy; reactants and products apart; closed-shell steps only)

Start: COC(=O)OCCC(=O)O.[SiH4]
1. COC(O[SiH3])OCCC(=O)O; Ea = 39.9 ± 0.8 kcal/mol, ΔE = -19.1 ± 0.8 kcal/mol  (addition)
2. COC(=O)OCCC(O)O[SiH3]; Ea = 40.9 ± 0.8 kcal/mol, ΔE = -24.9 ± 0.8 kcal/mol  (addition)
3. COC(=O)OCCC=O.O[SiH3]; Ea = 47.6 ± 0.8 kcal/mol, ΔE = -12.1 ± 0.8 kcal/mol
4. COC=O.O=C(O)CCO[SiH3]; Ea = 50.8 ± 0.8 kcal/mol, ΔE = -19.1 ± 0.8 kcal/mol
5. COC(=O)OCC([SiH3])C(=O)O.[H][H]; Ea = 78.3 ± 0.8 kcal/mol, ΔE = 5.5 ± 0.8 kcal/mol

Start: COC(=O)OCBr.NO
1. COC(O)(NO)OCBr; Ea = 40.7 ± 0.6 kcal/mol, ΔE = 1.5 ± 0.6 kcal/mol  (addition)
2. CO.O=C(NO)OCBr; Ea = 41.2 ± 0.6 kcal/mol, ΔE = 5.5 ± 0.6 kcal/mol
3. COC(O)(ON)OCBr; Ea = 43.0 ± 0.7 kcal/mol, ΔE = 3.0 ± 0.6 kcal/mol  (addition)
4. COC(=O)ON.OCBr; Ea = 46.4 ± 0.6 kcal/mol, ΔE = -0.8 ± 0.6 kcal/mol
5. CON.O=C(O)OCBr; Ea = 66.1 ± 0.7 kcal/mol, ΔE = -0.3 ± 0.6 kcal/mol

Start: CC(C)(S)C(O)N=O
1. CC1(C)S[NH+]([O-])C1O; Ea = 27.9 ± 0.6 kcal/mol, ΔE = 12.9 ± 0.6 kcal/mol
2. CC(C)=CO.O=NS; Ea = 42.2 ± 0.6 kcal/mol, ΔE = 22.0 ± 0.6 kcal/mol
3. CC(C)=S.O/C=N\O; Ea = 46.9 ± 0.6 kcal/mol, ΔE = -0.1 ± 0.6 kcal/mol
4. CC(C)(S)/C(O)=N\O; Ea = 66.6 ± 0.6 kcal/mol, ΔE = -16.5 ± 0.6 kcal/mol  ([1,3] hydrogen shift)
5. C=C(C)C(O)N=O.S; Ea = 70.4 ± 2.1 kcal/mol, ΔE = 21.9 ± 0.6 kcal/mol  (loss of hydrogen sulfide)

Start: C1CC2N=C2N1.C=CN(C)NC
1. CNN(C)[C@H](C)N1C2=NCC[C@H]21; Ea = 26.4 ± 0.8 kcal/mol, ΔE = -14.2 ± 0.8 kcal/mol  (addition)